Isomers by computed energy, kcal/mol (electronic energies, gas phase; best shapes found; from a machine-learned potential)

CO/N=C1\CNC(=O)O1  0.0
CO/N=C(/O)CN=C=O  10.8 ± 0.6
CO/N=C1\CN=C(O)O1  15.0 ± 0.6

CC(=O)C(C)(O)CC=O  0.0
C=C1O[C@@H](O)C[C@]1(C)O  6.6 ± 0.4
CC(=O)C(C)(O)/C=C/O  8.9 ± 0.4
C=C(O)C(C)(O)CC=O  10.7 ± 0.4

CC(=N)/C(O)=C\CN  0.0
C/C(N)=C(\O)CC=N  1.8 ± 0.6
CC(=N)[C@@]1(O)C[C@H]1N  10.4 ± 0.6
C=C([NH3+])[C-](O)CC=N  63.6 ± 0.6

CC1NCCP1C=N  0.0
N[C@@H]1C[C@@H]2NCCP12  1.3 ± 0.6
C=CNCC/P=C\N  15.0 ± 0.6
NCCP1C=CC1N  16.8 ± 0.6

C=CCC(=O)C(=O)C(C)C  0.0
CC(C)C(=O)C(=O)C1CC1  1.9 ± 0.4
C=C/C=C(\O)C(=O)C(C)C  2.7 ± 0.4
C[C@@H]1C[C@](O)(C2CC2)C1=O  18.1 ± 0.4

C/C(C#N)=C/NN  0.0
CC(=C=N)/C=N/N  17.7 ± 0.5
CC1(/C=N/N)C=N1  37.3 ± 0.5
CC1=C(N)C1N=N  44.1 ± 0.5

CC(C)(C)[C@@H]1C=CC2=CC=C[C@H]21  0.0
CC(C)(C)C1=CC=C2CC=CC21  2.6 ± 0.5
CC(C)(C)[C@@H]1C=C[C@H]2C=CC=C21  3.2 ± 0.5

C/N=C(\C)CCO  0.0
CC/C(C)=[N+](\C)[O-]  32.1 ± 0.5
CC/C(C)=[N+](/C)[O-]  32.2 ± 0.5
CN(O)C1(C)CC1  44.3 ± 0.5

CC(O)(/P=N/S)C(=O)F  0.0
C[C@@]1(O)P=NSO[C@H]1F  7.4 ± 2.1
CC(O)([PH]#[N+][S-])C(=O)F  17.4 ± 2.1

CCSCc1ccsn1  0.0
CCS/C=C1\C=CSN1  26.6 ± 0.6
CCS[C@@H]1C(=N)[C@H]1C=S  54.4 ± 0.6
CCSC1N/C1=C\C=S  55.1 ± 0.6